Loss of bromide: 4 computed examples (electronic energies, gas phase; products in contact; closed-shell steps only; from a machine-learned potential, ±0.6 kcal/mol)

reaction energy, barrier in kcal/mol
- CC[C@@]1(Br)C[C@@H]2N[C@@]21C → CC[C@@]12C[C@@H]1[NH+]=C2C.[Br-]: 17.3, 34.5
- CN(C[SiH2]N)C(N)(F)Br → C[NH+](C[SiH2]N)C(=N)F.[Br-]: 27.4, 53.5
- NC/C(F)=C\CC(Cl)Br → [Br-].[NH3+]C/C(F)=C\C=C\Cl: 8.8, 52.5
- C=NC(Br)OCC → CC[O+]1C=NC1.[Br-]: 58.2, 60.5